Computed reactions and their energies (gas phase, no zero-point energy; reactants and products apart; from a machine-learned potential, ±3 kJ/mol)

reactant: B[CH:3]1N(C#N)[NH+:4]1[BH-:2]1CO[CH:1]1F
product: B[CH2:3]N(C#N)[NH:4][BH:2]CO[C:1]F
bonds: broken C1–B2, C1–H5, C3–N4; formed H5–C3
reaction energy: -102 kJ/mol

reactant: N#CN1[CH:3]([BH2:2])[NH+:4]1[BH-]1C[O:1]C1F
product: N#C[N+]1=[CH:3][BH2-:2][O+:1]2C[BH-](C2F)[NH:4]1
bonds: broken C3–N4; formed O1–B2
reaction energy: -167 kJ/mol

reactant: B[CH:3]1[NH+]([BH-:2]2CO[CH:1]2F)[N:4]1C#N
product: B[CH:3]1[NH+]2[BH-:2](CO[CH:1]1F)[N:4]2C#N
bonds: broken C1–B2, C3–N4; formed C1–C3, B2–N4
reaction energy: -256 kJ/mol

reactant: N=C[c:1]1cc[cH:2]o1.O[BH2:3]
product: N=C[C@@H:1]1C=C[C@@H:2]([BH:3]O)O1
bonds: broken B3–H4; formed C1–H4, C2–B3
reaction energy: -41 kJ/mol

reactant: N=C[c:1]1cc[cH:2]o1.O[BH2:3]
product: N=C[C:1]1([BH:3]O)C=C[CH2:2]O1
bonds: broken B3–H4; formed C1–B3, C2–H4
reaction energy: -47 kJ/mol

reactant: C(c1occ[cH:2]1)=[NH:1].O[BH2:3]
product: O[BH:3][CH:2]1C=CO/C1=C/[NH2:1]
bonds: broken B3–H4; formed N1–H4, C2–B3
reaction energy: -62 kJ/mol

reactant: B[OH:3].N=C[c:1]1occ[cH:2]1
product: B[O:3][C@H:2]1C=CO[C@@H:1]1C=N
bonds: broken O3–H4; formed C1–H4, C2–O3
reaction energy: 31 kJ/mol

reactant: Br[CH:1]=[NH:2].[N+](#[CH:3])[O-:4]
product: Br[CH:1]1[NH:2][CH:3]=N[O:4]1
bonds: formed C1–O4, N2–C3
reaction energy: -188 kJ/mol

reactant: N=CBr.[N+](#[CH:1])[O-:2]
product: N=CBr.[N+](#[C-:1])[OH:2]
bonds: broken C1–H3; formed O2–H3
reaction energy: 61 kJ/mol

reactant: N=[CH:1][Br:2].[N+](#[CH:3])[O-:4]
product: N(=[CH:3]/[Br:2])/[OH:4].[NH+]#[C-:1]
bonds: broken C1–Br2, C1–H5; formed Br2–C3, H5–O4
reaction energy: -25 kJ/mol

reactant: CC1(F)[N:1]=[N:2]1.O=C1[CH:3]=N[PH:4]1
product: C[C@]1(F)[NH:1][N:2]1[C@@H:3]1N=[P:4]C1=O
bonds: broken P4–H5; formed N1–H5, N2–C3
reaction energy: -60 kJ/mol

reactant: Br[CH:1]=[NH:2].c1cc[cH:4]c([OH:3])c1
product: Br[C@H:1]([NH2:2])[C@H:4]1C=CC=CC1=[O:3]
bonds: broken O3–H5; formed C1–C4, N2–H5
reaction energy: -23 kJ/mol

reactant: N=[CH:1][Br:2].c1ccc([OH:3])cc1
product: N=[CH:1][O:3]c1ccccc1.[BrH:2]
bonds: broken C1–Br2, O3–H4; formed C1–O3, Br2–H4
reaction energy: -6 kJ/mol

reactant: Br[CH:1]=[NH:2].Oc1c[cH:4]cc[cH:3]1
product: OC1=C[C@@H:4]2C=C[C@H:3]1[C@@H:1](Br)[NH:2]2
bonds: formed C1–C3, N2–C4
reaction energy: 61 kJ/mol

reactant: Br[CH:1]=[NH:2].O[c:3]1cc[cH:4]cc1
product: O[C@:3]12C=C[C@H:4](C=C1)[NH:2][C@@H:1]2Br
bonds: formed C1–C3, N2–C4
reaction energy: 64 kJ/mol

reactant: N=[CH:1]Br.O[c:2]1cc[cH:3]cc1
product: N=[C:1](Br)[C:2]1(O)C=C[CH2:3]C=C1
bonds: broken C1–H4; formed C1–C2, H4–C3
reaction energy: 44 kJ/mol

reactant: N=[CH:1]Br.Oc1c[cH:2]cc[cH:3]1
product: N=[C:1](Br)[CH:2]1C=C[CH2:3]C(O)=C1
bonds: broken C1–H4; formed C1–C2, H4–C3
reaction energy: 22 kJ/mol

reactant: C[CH:1](CN)[C:2](C)(Cl)[Cl:3]
product: C/[C:1](CN)=[C:2](/C)Cl.[ClH:3]
bonds: broken C1–H4, C2–Cl3; formed Cl3–H4
reaction energy: 67 kJ/mol

reactant: CC(CN)[C:1](Cl)([CH3:2])[Cl:3]
product: CC(CN)[C:1](Cl)=[CH2:2].[ClH:3]
bonds: broken C1–Cl3, C2–H4; formed Cl3–H4
reaction energy: 75 kJ/mol

reactant: CC(Cl)(Cl)[CH:1](C)[CH2:2][NH2:3]
product: CC(Cl)(Cl)[C:1](C)=[CH2:2].[NH3:3]
bonds: broken C1–H4, C2–N3; formed N3–H4
reaction energy: 60 kJ/mol

reactant: C[C:3](Cl)([CH:2](CN)[CH3:1])[Cl:4]
product: C[C:3](Cl)([CH3:1])[CH:2](CN)[Cl:4]
bonds: broken C1–C2, C3–Cl4; formed C1–C3, C2–Cl4
reaction energy: -18 kJ/mol

reactant: CC(Cl)(Cl)[CH:1](C)[CH2:2][NH2:3]
product: CC(Cl)(Cl)[CH2:1]C.[CH2:2]=[NH:3]
bonds: broken C1–C2, N3–H4; formed C1–H4
reaction energy: 89 kJ/mol